Calculated barriers (gas phase, no zero-point energy; relative to separate molecules)

Reactions of CS.O=C=Cc1ccco1
→ CSC(=O)/C=C1\CC=CO1: activation energy 21.9 ± 0.7 kcal/mol  (addition)
→ CS/C(O)=C/c1ccco1: activation energy 30.1 ± 0.7 kcal/mol  (addition)
→ CSC(=O)Cc1ccco1: activation energy 30.4 ± 0.7 kcal/mol  (addition)
→ CSC1(C=C=O)C=CCO1: activation energy 35.1 ± 0.7 kcal/mol  (addition)
→ CSC(C=O)c1ccco1: activation energy 36.5 ± 2.1 kcal/mol  (addition)
→ CSC1C=C(C=C=O)OC1: activation energy 41.9 ± 0.8 kcal/mol  (addition)
→ O=C(/C=C1\CC=CO1)CS: activation energy 57.7 ± 0.7 kcal/mol  (addition)

Reactions of CS.O=C=CC1CC1
→ CS/C(O)=C\C1CC1: activation energy 30.7 ± 0.6 kcal/mol  (addition)
→ CSC(=O)CC1CC1: activation energy 34.8 ± 0.6 kcal/mol  (addition)
→ CSCC1CC1.[C-]#[O+]: activation energy 42.8 ± 2.1 kcal/mol
→ CSC([C]O)C1CC1: activation energy 48.2 ± 0.6 kcal/mol  (addition)

Reactions of CO.COCC=C=O
→ COCCC(=O)OC: activation energy 36.4 ± 0.3 kcal/mol  (addition)
→ COCC(C)C(=O)O: activation energy 63.0 ± 2.0 kcal/mol
→ COCCOC.[C-]#[O+]: activation energy 65.1 ± 0.3 kcal/mol
→ COCC(C)=C=O.O: activation energy 89.3 ± 0.3 kcal/mol

Reactions of CCC=C=O.CO
→ CC/C=C(\O)OC: activation energy 29.9 ± 0.3 kcal/mol  (addition)
→ CCC(C)C(=O)O: activation energy 66.0 ± 2.0 kcal/mol

Reactions of CO.O=C=C[N+](=O)[O-]
→ CO/C(O)=C/[N+](=O)[O-]: activation energy 26.1 ± 0.6 kcal/mol  (addition)
→ C[OH+]/C=C(\[O-])[N+](=O)[O-]: activation energy 55.9 ± 0.6 kcal/mol

Reactions of CO.NC(=O)C=C=O
→ CO/C(O)=C/C(N)=O: activation energy 26.1 ± 0.6 kcal/mol  (addition)
→ COC(=O)CC(N)=O: activation energy 37.1 ± 0.6 kcal/mol  (addition)

Reactions of CO.Cc1ccc(C=C=O)cc1
→ CO/C(O)=C\c1ccc(C)cc1: activation energy 28.8 ± 0.5 kcal/mol  (addition)
→ COC(=O)Cc1ccc(C)cc1: activation energy 41.4 ± 0.5 kcal/mol  (addition)
→ COC1CC(C=C=O)=CC=C1C: activation energy 63.6 ± 0.5 kcal/mol  (addition)
→ COC1(C=C=O)C=CC(C)=CC1: activation energy 67.2 ± 0.5 kcal/mol  (addition)
→ CO[C@]1(C)C=C[C@@H](C=C=O)C=C1: activation energy 70.0 ± 0.5 kcal/mol  (addition)
→ CC1=CCC(C=C=O)=CC1CO: activation energy 73.8 ± 0.5 kcal/mol  (addition)

Reactions of CO.O=C=Cc1ccco1
→ CO/C(O)=C/c1ccco1: activation energy 28.7 ± 0.4 kcal/mol  (addition)
→ COC(=O)Cc1ccco1: activation energy 34.5 ± 0.4 kcal/mol  (addition)

Reactions of CO.O=C=Cc1ccncc1
→ COC(=O)Cc1ccncc1: activation energy 34.2 ± 0.8 kcal/mol  (addition)
→ O=C=CC1=CCN=CC1CO: activation energy 69.7 ± 0.8 kcal/mol  (addition)
→ COC(C=O)c1ccncc1: activation energy 73.8 ± 0.8 kcal/mol  (addition)
→ CO[C@@H]1C=NC=C[C@H]1C=C=O: activation energy 77.6 ± 0.8 kcal/mol  (addition)

Reactions of CO.O.O=C=CC(=O)O
→ COC(=O)CC(=O)O.O: activation energy 10.4 ± 0.4 kcal/mol

Reactions of C=C=O.CN=[N+]=[N-]
→ C=C1ON=NN1C: activation energy 18.8 ± 0.6 kcal/mol  ([3+2] cycloaddition)
→ CN1N=NCC1=O: activation energy 22.9 ± 0.5 kcal/mol  ([3+2] cycloaddition)
→ C=C1N=NN(C)O1: activation energy 31.4 ± 0.5 kcal/mol  ([3+2] cycloaddition)
→ CN1CC(=O)N=N1: activation energy 32.2 ± 0.5 kcal/mol  ([3+2] cycloaddition)

Reactions of CN=[N+]=[N-].NC=C=O
→ C/N=C(\[O-])C=[NH2+].N#N: activation energy 16.1 ± 2.1 kcal/mol  (substitution at nitrogen)
→ CN1N=NC(N)C1=O: activation energy 17.6 ± 2.2 kcal/mol  ([3+2] cycloaddition)
→ CN=[N+]=N/C([O-])=C/N: activation energy 20.1 ± 0.7 kcal/mol  (addition)
→ CN1N=NC(=O)C1N: activation energy 28.1 ± 0.6 kcal/mol  ([3+2] cycloaddition)